Calculated relative energies of isomers, kcal/mol (gas phase, no zero-point energy; best shapes found; machine-learned potential, ±0.7 kcal/mol)

isomer,energy
CC1=N[C@@H](F)[C@@H]2[C@@H]3C[C@H]1[C@]23C,0.0
CC1=N[C@@H](F)C2=C(C)[C@@H]1CC2,21.1
C=C1[C@@H]2CC[C@]13[C@H](F)N3[C@H]2C,27.1
CC1=[NH+][C-](F)C2=C(C)C1CC2,64.7

---

isomer,energy
C=C1SC1(CC)CC=O,0.0
C#CC(S)(CC)CC=O,14.3
C#C[C@@]1(CC)C[C@H](O)S1,16.2
C#CC(S)(/C=C/O)CC,21.9
C=COC=C=C(S)CC,28.0
CCC1=C=COC(S)C1,33.5

---

isomer,energy
CCCCC(=S)Br,0.0
S=CCCCCBr,4.1
CCC/C=C(/S)Br,5.6
CCC/C=C(\S)Br,6.2

---

isomer,energy
CCCC(=O)C(F)C(C)C,0.0
CCC/C(O)=C(\F)C(C)C,11.9
CCC[C@@H](O)[C@@]1(F)C[C@H]1C,21.8

---

isomer,energy
CC/C(C)=C/[SiH](O)C(C)=O,0.0
CCC(C)CO[Si]1=C(C)O1,31.9
CC[C@@H](C)[C@H]1O[Si@@H]1C(C)=O,35.5
C=C(O)[Si@H]1O[C@@H]1[C@H](C)CC,40.1
CC[C@@H](C)[C@H]1[OH+]/[Si]1=C(/C)[O-],56.0

---

isomer,energy
[SiH3]C1CCCC(P2COC2)=N1,0.0
[SiH3]/C=N/[C@@H]1CCC[C@@H]2OCP21,3.8
C=CCC(/N=C/[SiH3])P1COC1,24.6